Calculated reaction energies (gas phase, no zero-point energy; products apart; closed-shell steps only; from a machine-learned potential, ±0.03 eV)

reaction, reaction energy (eV)
C[C@@H]1NC[C@](C)(F)C1=O>>C=C1CNC(C)C1=O.F  0.60
C[C@@H]1NC[C@](C)(F)C1=O>>C=CNCC(C)(F)C=O  0.80